Lowest calculated barriers found (electronic energies, gas phase; machine-learned potential, ±0.6 kcal/mol)

Reactant: C=C(B(C)CN)C(=O)F
Product: C=C1C(=O)[NH2+]C[B-]1(C)F
Barrier: 17.4 kcal/mol
Reaction energy: -18.3 kcal/mol

Reactant: C=C(B(C)CN)C(=O)F
Product: C=C1B(C)CNC1(O)F
Barrier: 52.6 kcal/mol
Reaction energy: 0.3 kcal/mol